Computed reactions and their energies (gas phase, no zero-point energy; products apart; from a machine-learned potential, ±2 kJ/mol)

Reactions of CC(O)C(=S)NC=N
* C/C(O)=C(\[S-])NC=[NH2+], ΔE = 57 kJ/mol  ([1,5] hydrogen shift)
* CC(O)C(=S)/N=C/N, ΔE = -5 kJ/mol  ([1,3] hydrogen shift)
* C#N.CC(O)C(=N)S, ΔE = 84 kJ/mol  (loss of hydrogen cyanide)
* C[C@H]1O[C@H](N)NC1=S, ΔE = -42 kJ/mol
* C[C@H]1O[C@]1(S)NC=N, ΔE = 98 kJ/mol
* C/C(O)=C(\S)NC=N, ΔE = 19 kJ/mol  ([1,3] hydrogen shift)
* C=CC(=S)NC=N.O, ΔE = 73 kJ/mol  (loss of water)
* CC=O.N=CNC=S, ΔE = 74 kJ/mol  (loss of acetaldehyde)

---

Reactions of CCO[C@]1(C)O[C@H]1P
* CCOC(C)(O)C=P, ΔE = -58 kJ/mol
* CCOC(C)(P)C=O, ΔE = -61 kJ/mol
* CCO/C(C)=[O+]\[CH-]P, ΔE = 173 kJ/mol  (ring opening)

---

Reactions of CC1(F)NCN=NC1=O
* C=C1NCN=NC1=O.F, ΔE = 72 kJ/mol  (loss of hydrogen fluoride)
* CC1=NCN=NC1=O.F, ΔE = 34 kJ/mol  (loss of hydrogen fluoride)
* C[C@]1(F)N2CN=N[C@]21O, ΔE = 60 kJ/mol
* CC1(F)NC=NN=C1O, ΔE = -83 kJ/mol  ([1,5] hydrogen shift)
* C.O=C1N=NCN=C1F, ΔE = 75 kJ/mol  (loss of methane)